Calculated reactions, lowest barriers found (gas phase, no zero-point energy; products apart; closed-shell steps only; from a machine-learned potential)

C=C=C=C(C#CC)CC
- C#CC1=C(CC)C/1=C\C: ΔE 64 ± 2 kJ/mol, barrier 221 ± 2 kJ/mol
- CCC1=C=C(C)CC#C1: ΔE 196 ± 2 kJ/mol, barrier 236 ± 2 kJ/mol
- C=C.C=C=C=C=C=CC: ΔE 140 ± 2 kJ/mol, barrier 262 ± 2 kJ/mol

COCC(C)C(C)(C)CF
- C=O.CC(C)C(C)(C)CF: ΔE 35 ± 3 kJ/mol, barrier 366 ± 9 kJ/mol
- C.CC(C=O)C(C)(C)CF: ΔE -9 ± 3 kJ/mol, barrier 379 ± 9 kJ/mol